Lowest calculated barriers found (gas phase, no zero-point energy; products apart; ±2 kJ/mol)

**C=CC(S)O/C=C/C**
  CC(C=O)C/C=C\S   barrier 120 kJ/mol; ΔE = -75 kJ/mol
  CC(C=O)C/C=C/S   barrier 141 kJ/mol; ΔE = -75 kJ/mol
  C=CC=S.CCC=O   barrier 143 kJ/mol; ΔE = 6 kJ/mol
  C/C=C/O.C=CC=S   barrier 182 kJ/mol; ΔE = 42 kJ/mol
  C#CC.C=CC(O)S   barrier 356 kJ/mol; ΔE = 116 kJ/mol